Isomers, calculated energies in kJ/mol (gas phase, electronic energies; best shapes found)

| isomer | energy |
|---|---|
| C=C1OBC(=O)OC1O | 0 |
| C=C(C=O)OBC(=O)O | 6 ± 3 |
| C=C(O[BH2-]C#[O+])C(=O)O | 16 ± 3 |
| O=C1BO/C(=C/O)CO1 | 30 ± 3 |

| isomer | energy |
|---|---|
| N#CC(/C=N/O)=C(\Br)CC=O | 0 |
| CC(Br)(C=O)C(=C=NO)C#N | 68 ± 3 |
| N#C/C(=C\N=O)[C@@]1(Br)C[C@H]1O | 140 ± 9 |
| N#C/C(=C/N=O)[C@@]1(Br)C[C@H]1O | 142 ± 9 |
| N#CC(=C=NO)[C@@]1(Br)C[C@H]1O | 144 ± 3 |
| N=C=C(C#[N+][O-])[C@@]1(Br)C[C@H]1O | 208 ± 3 |